Computed reactions, easiest found (electronic energies, gas phase; reactants and products apart; machine-learned potential, ±3 kJ/mol)

product, reaction energy, barrier (kJ/mol)

# C#CC(C)=O.O=P(O)(O)O
CC(O)=C=COP(=O)(O)O	-24	127  (addition)
CC1=C=COP(O)(O)(O)O1	118	148  ([4+2] cycloaddition)
CC(=O)/C=C/OP(=O)(O)O	-129	214  (addition)
# C#CCC(C)=O.O=P(O)(O)O
C=C(CC(C)=O)OP(=O)(O)O	-142	182  (addition)
# C#COC(F)(F)F.O=P(O)(O)O
O=P(O)(O)O/C=C/OC(F)(F)F	-152	117  (addition)
OP(O)(O)(O)C#COC(F)(F)F	78	123  (addition)
C=C(OC(F)(F)F)OP(=O)(O)O	-169	162  (addition)
C#COP(=O)(O)O.OC(F)(F)F	-3	284
# C#CC(=O)O.c1ccncc1
C#CC(=O)OC1C=CC=CN1	31	49  (addition)
C#CC(=O)OC1C=CC=NC1	75	229  (addition)
OC1=C=C[C@@H]2C=NC=C[C@@H]2O1	162	230  ([4+2] cycloaddition)
OC1=C=C[C@@H]2C=CC=N[C@@H]2O1	152	230  ([4+2] cycloaddition)
C#CC1(O)OC2C=CN1C=C2	205	265  ([4+2] cycloaddition)
# C#Cc1ccncc1.c1ccncc1
C1=C[C@@H]2C=N[C@H]1C=C2c1ccncc1	-60	136  ([4+2] cycloaddition)
C#CC1=C[C@@H]2N=C[C@H]1[C@@H]1C=NC=C[C@@H]12	107	195  ([4+2] cycloaddition)
C1=C[C@@H]2C=CN=C[C@@H]2[C@H]2C=NC=CC=12	166	216  ([4+2] cycloaddition)
C1=C[C@@H]2C=NC=C[C@@H]2[C@@H]2C=NC=CC=12	167	217  ([4+2] cycloaddition)
C1=C[C@@H]2C=CN=C[C@@H]2[C@@H]2C=NC=CC=12	170	224  ([4+2] cycloaddition)
# C#CS(C)(=O)=O.c1ccncc1
CS(=O)(O)=C=Cc1cccnc1	32	190  (addition)
CS(=O)(O)=C=Cc1ccccn1	-19	203  (addition)
CS1(=O)=C=CC2C=CC=NC2O1	133	207  ([4+2] cycloaddition)
# C#COC.c1ccncc1
COC1=C[C@@H]2C=C[C@H]1C=N2	-100	134  ([4+2] cycloaddition)
COC1=C[C@@H]2C=C[C@H]1N=C2	-99	148  ([4+2] cycloaddition)
COC1=CC2C=CN1C=C2	-3	185  ([4+2] cycloaddition)
COC#CC1C=CCC=N1	44	205  (addition)
COC#CC1C=CCN=C1	41	220  (addition)
CN1C=CC=CC1C=C=O	-124	249
C#COCC1C=CCC=N1	30	296  (addition)
# C#CCCO.c1ccncc1
OCCC1=C[C@@H]2C=C[C@H]1N=C2	-56	142  ([4+2] cycloaddition)
OCCC1=C[C@@H]2C=C[C@H]1C=N2	-52	162  ([4+2] cycloaddition)
C#C[C@@H](CO)[C@H]1C=CCC=N1	38	292  (addition)
C#C[C@@H](CO)[C@H]1C=CCN=C1	45	305  (addition)
C=C1CCO[C@@H]2C=NC=C[C@H]12	-65	390
# C#CC1CC1.c1ccncc1
C1=C[C@@H]2C=N[C@H]1C=C2C1CC1	-55	142  ([4+2] cycloaddition)
C1=C[C@@H]2N=C[C@H]1C=C2C1CC1	-57	143  ([4+2] cycloaddition)
C(#CC1C=CCC=N1)C1CC1	41	217  (addition)
C(=CC1CC=CC=N1)=C1CC1	70	218  (addition)
C(#CC1CC1)C1C=CCN=C1	38	221  (addition)
C(#CN1C=CCC=C1)C1CC1	54	320  (addition)
# C#CB(O)O.c1ccncc1
OB(O)C1=C[C@@H]2C=C[C@H]1N=C2	-31	134  ([4+2] cycloaddition)
OB(O)C1=C[C@@H]2C=C[C@H]1C=N2	-44	135  ([4+2] cycloaddition)
C#CB(O)OC1C=CC=CN1	48	142  (addition)
OB(O)C1=CN2C=CC1C=C2	65	203  ([4+2] cycloaddition)
OB(O)/C=C/c1ccncc1	-142	340
OB(O)/C=C/C1C=C=CC=N1	181	405  (addition)
# C#C.c1ccncc1
C1=C[C@H]2C=C[C@@H]1C=N2	-58	142  ([4+2] cycloaddition)
C1=CN2C=CC1C=C2	38	202  ([4+2] cycloaddition)
C#CC1C=CCC=N1	40	222  (addition)
C#CC1C=CCN=C1	38	229  (addition)
C#CC1C=CNC=C1	22	271  (addition)
C#CN1C=CCC=C1	53	326  (addition)
# C#C[Si](C)(C)C.c1ccncc1
C[Si](C)(C)C1=C[C@@H]2C=C[C@H]1C=N2	-30	140  ([4+2] cycloaddition)
C#C[Si](C)(C)CC1C=CCC=N1	44	305  (addition)